Calculated reactions, lowest barriers found (electronic energies, gas phase; relative to separate molecules; closed-shell steps only; from a machine-learned potential)

reaction, barrier, reaction energy (kcal/mol)
C[C@@H]1C=CO[C@@]1(C)CF>>C/C(=C\F)C(C)/C=C\O  62 ± 1  13 ± 1
C[C@@H]1C=CO[C@@]1(C)CF>>C/C(=C/C=O)C(C)CF  63 ± 1  4 ± 1
C[C@@H]1C=CO[C@@]1(C)CF>>C/C(CF)=C(\C)CC=O  69 ± 1  6 ± 1
C[C@@H]1C=CO[C@@]1(C)CF>>C=C(CF)C(C)CC=O  71 ± 1  7 ± 1
C[C@@H]1C=CO[C@@]1(C)CF>>C[C@@H]1C[C@@H]2O[C@@]1(C)[C@@H]2F  76 ± 2  7 ± 1
C[C@@H]1C=CO[C@@]1(C)CF>>C/C(=C/F)C(C)CC=O  78 ± 1  4 ± 1
C[C@@H]1C=CO[C@@]1(C)CF>>C[C@@H]1[C@H]2CO[C@]1(CF)C2  84 ± 2  19 ± 1
C1=NC=NNC1.CC(S)(Cl)CO>>C[C@@](Cl)(CO)S[C@@H]1CNN=CN1  30 ± 1  -22 ± 1
C1=NC=NNC1.CC(S)(Cl)CO>>C[C@@](S)(Cl)CO[C@H]1CNN=CN1  41 ± 1  -16 ± 1